Lowest calculated barriers found (gas phase, electronic energies; reactants and products apart; closed-shell steps only)

CC1(C(=O)O)C=CC(=O)C1
- CC1=CCC(=O)C1.O=C=O: Ea = 197 ± 2 kJ/mol, energy change -18 ± 2 kJ/mol
- CC1=CC=C(O)C1.O=C=O: Ea = 203 ± 2 kJ/mol, energy change +25 ± 2 kJ/mol
- CC1C=CC(=O)C1.O=C=O: Ea = 318 ± 2 kJ/mol, energy change -24 ± 2 kJ/mol
- CC1(C(=O)O)C=CC(O)=C1: Ea = 322 ± 2 kJ/mol, energy change +57 ± 2 kJ/mol
- CC1(C(=O)O)C=C=C(O)C1: Ea = 327 ± 2 kJ/mol, energy change +258 ± 2 kJ/mol
- C[C@]12CC(=O)[C@H](C1)OC2=O: Ea = 347 ± 2 kJ/mol, energy change +16 ± 2 kJ/mol

NN/C(O)=C1\CN1
- NN/C([O-])=C1\C[NH2+]1: Ea = 53 ± 2 kJ/mol, energy change +4 ± 2 kJ/mol

C=CN(C)/N=C(\CC)C(C)N
- C=CN=C.CCC(=N)C(C)N: Ea = 279 ± 3 kJ/mol, energy change -3 ± 3 kJ/mol
- C=C/C(CC)=N/N(C)C=C.N: Ea = 279 ± 3 kJ/mol, energy change +68 ± 3 kJ/mol
- C=C.C=N/N=C(\CC)C(C)N: Ea = 353 ± 9 kJ/mol, energy change +62 ± 3 kJ/mol
- C=CN(C)/N=C\CC.CC=N: Ea = 441 ± 3 kJ/mol, energy change +90 ± 3 kJ/mol

CC1=C(Cl)ON1CN.CCC(C)OCl
- CC[C@H](C)O[C@@]1(Cl)ON(CN)[C@@]1(C)Cl: Ea = 167 ± 9 kJ/mol, energy change -278 ± 4 kJ/mol

CC(CC(C)(C)C)PO
- C/C=C/C(C)(C)C.OP: Ea = 227 ± 3 kJ/mol, energy change +113 ± 3 kJ/mol
- CC(=P)CC(C)(C)C.O: Ea = 278 ± 3 kJ/mol, energy change +115 ± 3 kJ/mol
- CCCC(C)(C)C.O=P: Ea = 309 ± 3 kJ/mol, energy change +105 ± 3 kJ/mol
- C.CC(C)(C)C/C=P\O: Ea = 369 ± 9 kJ/mol, energy change +50 ± 3 kJ/mol
- C.CC(C)(C)/C=C/PO: Ea = 377 ± 9 kJ/mol, energy change +75 ± 3 kJ/mol
- CC(C)(C)CCCPO: Ea = 440 ± 4 kJ/mol, energy change -3 ± 3 kJ/mol

C=C(C)/C=C/N.OC1CCSO1
- CC(C)=C[C@H](N)[C@@H]1C[C@H](O)OS1: Ea = 194 ± 9 kJ/mol, energy change -78 ± 4 kJ/mol
- CC(C)=C[C@H](N)[C@@]1(O)CCSO1: Ea = 207 ± 9 kJ/mol, energy change -91 ± 4 kJ/mol